Isomers by computed energy, kcal/mol (gas phase, electronic energies; best shapes found; ±0.3 kcal/mol)

O=C1CCC(=O)O1  0.0
O=C1C=CC(O)O1  20.4
O=C1CC=C(O)O1  21.4
O=C=CCC(=O)O  24.0
O=C=CC=C(O)O  46.5
O=C1O[C@]2(O)C[C@H]12  55.0

O=CC(=O)C(F)(F)F  0.0
O=C1C(F)OC1(F)F  9.5
FC(F)(F)[C@@]12O[C@@H]1O2  77.0